Computed reactions, easiest found (electronic energies, gas phase; reactants and products apart; closed-shell steps only; machine-learned potential)

Start: CSCC=S.N#CP1C=CC1

| product | barrier (kcal/mol) | reaction energy (kcal/mol) | kind |
|---|---|---|---|
| CSCCSC1C=CP1C#N | 23.0 ± 0.8 | -19.4 ± 0.8 | addition |
| CSCC(=S)C(=N)P1C=CC1 | 59.9 ± 2.2 | -6.7 ± 0.8 | addition |


Start: CC(S)/C=C/O.O=COPCF

| product | barrier (kcal/mol) | reaction energy (kcal/mol) | kind |
|---|---|---|---|
| C[C@H](S)[C@@H](C=O)[C@H](O)OPCF | 22.9 ± 0.8 | -13.5 ± 0.8 | addition |
| C/C(S)=C\C(O)OCOPCF | 44.5 ± 0.8 | 2.3 ± 0.8 | addition |
| C[C@](S)(/C=C/O)[C@@H](O)OPCF | 79.5 ± 0.8 | -7.5 ± 0.8 | addition |


Start: C/C=C(\C=C(/C)N)CBr

| product | barrier (kcal/mol) | reaction energy (kcal/mol) | kind |
|---|---|---|---|
| C=C(N)/C=C(\CC)CBr | 40.0 ± 0.6 | 3.2 ± 0.6 | [1,5] hydrogen shift |
| C[C@H]1C(CBr)=C[C@@]1(C)N | 41.6 ± 0.6 | 12.2 ± 0.6 | ring closure (ring of 4) |
| C/C=C(/CBr)CC(C)=N | 61.8 ± 0.6 | -1.1 ± 0.6 | [1,3] hydrogen shift |
| C/C=C(\[C-]=C(/C)[NH3+])CBr | 72.1 ± 0.6 | 66.4 ± 0.6 | [1,3] hydrogen shift |
| C=C(N)C=C=CC.CBr | 85.9 ± 0.7 | 36.4 ± 0.6 | loss of bromomethane |


Start: CCC#CC(C)(N)N

| product | barrier (kcal/mol) | reaction energy (kcal/mol) | kind |
|---|---|---|---|
| CCC(N)=C=C(C)N | 56.1 ± 0.6 | -3.2 ± 0.6 | [1,3] shift of a group |
| C#CCC.CC(=N)N | 56.2 ± 0.6 | 9.1 ± 0.6 |  |
| CCC#CC(C)=N.N | 56.9 ± 0.6 | 8.7 ± 0.6 | loss of ammonia |
| CC=C=[C-]C(C)(N)[NH3+] | 59.7 ± 0.6 | 52.3 ± 0.6 | [1,5] hydrogen shift |
| C=C(N)C#CCC.N | 71.0 ± 0.6 | 12.9 ± 0.6 | loss of ammonia |
| CC/C=C1/NC1(C)N | 91.2 ± 0.6 | 5.6 ± 0.6 |  |


Start: C=C/C(=C/Cl)C(=C)N

| product | barrier (kcal/mol) | reaction energy (kcal/mol) | kind |
|---|---|---|---|
| C=C/C(=C/Cl)C(C)=N | 63.5 ± 0.6 | -3.8 ± 0.6 | [1,3] hydrogen shift |
| N=C1CCC=C1CCl | 69.8 ± 2.1 | -24.5 ± 0.6 |  |


Start: CSCC(CF)SC

| product | barrier (kcal/mol) | reaction energy (kcal/mol) | kind |
|---|---|---|---|
| CSCC(F)CSC | 60.3 ± 0.6 | -3.0 ± 0.6 |  |
| C=C(CSC)SC.F | 63.7 ± 0.6 | 10.8 ± 0.6 | loss of hydrogen fluoride |
| CS.CS/C=C/CF | 69.6 ± 0.7 | 22.5 ± 0.6 | loss of methanethiol |
| CS[C@H]1C[C@@H]1SC.F | 83.3 ± 0.6 | 16.2 ± 0.6 | loss of hydrogen fluoride |